Calculated reactions, lowest barriers found (gas phase, electronic energies; products apart; closed-shell steps only)

Start: N[C@H]1C[C@@]2(CO1)O[SiH2]2

| product | barrier (kJ/mol) | reaction energy (kJ/mol) |
|---|---|---|
| NC1CC([SiH2]O)=CO1 | 161 ± 2 | -159 ± 2 |
| NC1C=C([SiH2]O)CO1 | 165 ± 2 | -134 ± 2 |
| N=CCC1(CO)O[SiH2]1 | 230 ± 2 | 35 ± 2 |
| [NH3+]C1C=C([SiH2][O-])CO1 | 261 ± 2 | 112 ± 2 |
| N/C=C/C1(CO)O[SiH2]1 | 282 ± 2 | 35 ± 2 |
| NC1CC(=O)[SiH2]CO1 | 291 ± 2 | 9 ± 2 |


Start: CC/C(=C/N(C)OC)CCl

| product | barrier (kJ/mol) | reaction energy (kJ/mol) |
|---|---|---|
| C=O.CCC(/C=N\C)CCl | 169 ± 3 | -85 ± 3 |


Start: O=C1C=CCC(CF)C1

| product | barrier (kJ/mol) | reaction energy (kJ/mol) |
|---|---|---|
| C=C1CC=CC(=O)C1.F | 271 ± 3 | 48 ± 3 |
| OC1=CC(CF)CC=C1 | 290 ± 3 | 52 ± 3 |
| C=C(O)/C=C\C/C=C\F | 315 ± 3 | 144 ± 3 |
| C=CC=C=O.C=CCF | 319 ± 3 | 220 ± 3 |
| OC1=CC=CC(CF)C1 | 364 ± 3 | 45 ± 3 |
| C=C(CF)C/C=C\C=O | 373 ± 3 | 122 ± 3 |
| C=CCC(C=C=O)CF | 374 ± 3 | 128 ± 3 |
| C=C(O)/C=C\C=C\CF | 386 ± 3 | 125 ± 3 |


Start: CN[C@](C)(C[SiH2]O)[C@](C)(N)F

| product | barrier (kJ/mol) | reaction energy (kJ/mol) |
|---|---|---|
| C=C(N)C(C)(C[SiH2]O)NC.F | 176 ± 3 | 73 ± 3 |
| C=C(F)C(C)(C[SiH2]O)NC.N | 327 ± 3 | 86 ± 3 |
| C/N=C(/C)C[SiH2]O.CC(N)F | 392 ± 9 | 64 ± 3 |


Start: C=C([C@H](C)Br)[C@H](C)CSC

| product | barrier (kJ/mol) | reaction energy (kJ/mol) |
|---|---|---|
| C=C(C)C(=C)C(C)Br.CS | 296 ± 3 | 87 ± 3 |
| C=C([C@H](C)Br)[C@H](C)CCS | 488 ± 9 | -3 ± 3 |


Start: O=C1C=CCC(F)C1

| product | barrier (kJ/mol) | reaction energy (kJ/mol) |
|---|---|---|
| F.O=C1C=CCC=C1 | 238 ± 2 | 38 ± 2 |
| F.O=C1C=CC=CC1 | 245 ± 2 | 45 ± 2 |
| OC1=CC(F)CC=C1 | 285 ± 2 | 44 ± 2 |
| OC1=C=CCC(F)C1 | 306 ± 2 | 221 ± 2 |
| O=C1C[C@]2(F)CC[C@H]12 | 346 ± 9 | 129 ± 2 |
| OC1=CC=CC(F)C1 | 357 ± 2 | 44 ± 2 |
| F[C@H]1CC2=C[C@H](C1)O2 | 388 ± 2 | 307 ± 2 |


Start: CCC(CCl)PC

| product | barrier (kJ/mol) | reaction energy (kJ/mol) |
|---|---|---|
| CCC1CP1C.Cl | 230 ± 2 | 54 ± 2 |
| C=C(CC)PC.Cl | 252 ± 2 | 71 ± 2 |
| CC/C=P/C.CCl | 353 ± 9 | 95 ± 2 |
| C=C.CPCCCl | 397 ± 2 | 110 ± 2 |
| C.CP1CC1CCl | 424 ± 9 | 62 ± 2 |


Start: CC(=O)C1C=CC(C2CC2)=[O+]1

| product | barrier (kJ/mol) | reaction energy (kJ/mol) |
|---|---|---|
| C/C=C\C1=[O+]C(C(C)=O)C=C1 | 221 ± 9 | -22 ± 2 |
| C=C(O)C1C=CC(C2CC2)=[O+]1 | 301 ± 2 | 24 ± 2 |
| C=C1O[C@H]2C=C(C3CC3)[OH+][C@@H]12 | 334 ± 2 | 246 ± 2 |


Start: C[C@](N)(F)[C@@](C)(N)C#N

| product | barrier (kJ/mol) | reaction energy (kJ/mol) |
|---|---|---|
| CC(=N)C(C)(N)C#N.F | 187 ± 3 | 66 ± 3 |
| CC(=N)F.CC(N)=C=N | 252 ± 3 | 194 ± 3 |
| C=C(C#N)C(C)(N)F.N | 313 ± 3 | 72 ± 3 |
| C=C(N)C(C)(N)C#N.F | 321 ± 3 | 77 ± 3 |


Start: CCC[SiH](S)Br

| product | barrier (kJ/mol) | reaction energy (kJ/mol) |
|---|---|---|
| Br.CCC[SiH]=S | 199 ± 2 | 206 ± 2 |
| CCC[Si](=S)Br.[H][H] | 207 ± 2 | 114 ± 2 |
| CCC.S=[SiH]Br | 231 ± 2 | 109 ± 2 |
| C.C=C.S=[SiH]Br | 329 ± 2 | 206 ± 2 |
| Br.CC/C=[SiH]\S | 333 ± 2 | 322 ± 2 |
| Br[SiH]1CCCS1.[H][H] | 425 ± 9 | 83 ± 2 |


Start: C=CCC1CC=CC(=O)C1

| product | barrier (kJ/mol) | reaction energy (kJ/mol) |
|---|---|---|
| C[C@H]1C[C@H]2C=C[C@@H]1C(=O)C2 | 199 ± 2 | -55 ± 2 |
| C=CC[C@]12CC[C@H]1C(=O)C2 | 338 ± 9 | 128 ± 2 |


Start: BrCC1=CC=NC1

| product | barrier (kJ/mol) | reaction energy (kJ/mol) |
|---|---|---|
| BrCC1C=CN=C1 | 128 ± 2 | 19 ± 2 |
| C=C1C=CN(Br)C1 | 234 ± 9 | 118 ± 2 |
| [C-]#[N+]CC(=C)CBr | 370 ± 2 | 95 ± 2 |
| Br/C=C1\C=CNC1 | 371 ± 2 | 31 ± 2 |
| Br/C=C1/C=CNC1 | 383 ± 2 | 26 ± 2 |